Lowest calculated barriers found (gas phase, no zero-point energy; reactants and products apart; closed-shell steps only)

From C#CC(=C)OC(=C)S

| product | barrier (eV) | reaction energy (eV) | kind |
|---|---|---|---|
| C#CC(C)=O.C=C=S | 1.19 ± 0.02 | 0.18 ± 0.02 |  |
| C=C=C=CCC(=O)S | 1.19 ± 0.02 | -0.89 ± 0.03 | [3,3] sigmatropic shift |
| C#CC(=C)O.C=C=S | 1.85 ± 0.02 | 0.58 ± 0.02 |  |
| C#CC(=C)OC(C)=S | 2.15 ± 0.02 | -0.63 ± 0.02 | [1,3] hydrogen shift |
| C#CC#C.CC(=O)S | 2.19 ± 0.02 | 0.26 ± 0.03 |  |
| SC12C=C=C(CC1)O2 | 3.20 ± 0.09 | 1.76 ± 0.03 |  |

From C=C1NCC1=N.FC1=C(S)CC1

| product | barrier (eV) | reaction energy (eV) | kind |
|---|---|---|---|
| C[C@]1([C@@]2(F)CCC2=S)NCC1=N | 0.50 ± 0.04 | -1.39 ± 0.04 | addition |
| [NH-]C1=C(CC2(F)CCC2=[SH+])NC1 | 1.03 ± 0.09 | 0.66 ± 0.09 | addition |
| N=C1CN=C1C[C@]1(S)CC[C@H]1F | 1.30 ± 0.04 | -1.39 ± 0.04 | addition |
| C=C1NC[C@]1(N)[C@]1(F)CC=C1S | 1.44 ± 0.04 | -1.08 ± 0.04 | addition |
| C=C1NC=C1N[C@]1(S)CC[C@H]1F | 2.05 ± 0.04 | -0.37 ± 0.04 | addition |
| C=C1C(=N)CN1[C@]1(S)CC[C@H]1F | 2.33 ± 0.04 | -1.24 ± 0.04 | addition |

From CO[C@H]1[C@@H]2CP[C@@H]21

| product | barrier (eV) | reaction energy (eV) | kind |
|---|---|---|---|
| COCC1C=PC1 | 2.23 ± 0.02 | -0.40 ± 0.02 |  |
| C=CC(C=P)OC | 2.40 ± 0.09 | -0.10 ± 0.02 |  |
| COCC1C=CP1 | 2.76 ± 0.02 | -0.28 ± 0.02 |  |

From C=C(CO)C(F)Cl

| product | barrier (eV) | reaction energy (eV) | kind |
|---|---|---|---|
| C[C@]1([C@H](F)Cl)CO1 | 3.06 ± 0.02 | 0.29 ± 0.02 |  |
| C=CC(F)Cl.C=O | 4.06 ± 0.02 | 0.89 ± 0.02 | loss of formaldehyde |
| C=C(C=O)C(F)Cl.[H][H] | 4.15 ± 0.02 | 1.01 ± 0.02 | loss of hydrogen |